Easiest reactions found, calculated (electronic energies, gas phase; products apart; closed-shell steps only)

From COC(=O)[C@H]1C[C@H]1CCl

| product | reaction energy (kcal/mol) | barrier (kcal/mol) |
|---|---|---|
| CO/C(O)=C/C/C=C\Cl | 22 ± 1 | 51 ± 1 |
| CO/C(O)=C/C=C\CCl | 21 ± 1 | 72 ± 2 |

* * *

From Br[C@H]1C[C@H]1c1cccs1

| product | reaction energy (kcal/mol) | barrier (kcal/mol) |
|---|---|---|
| C/C(=C/Br)c1cccs1 | -10 ± 1 | 70 ± 2 |
| C=C(CBr)c1cccs1 | -12 ± 1 | 72 ± 2 |
| Br.C1=CC1c1cccs1 | 43 ± 1 | 78 ± 1 |
| Br[C@@H]1[C@H]2[C@@H]1[C@@]21C=CCS1 | 37 ± 1 | 98 ± 1 |

* * *

From C=CC[C@H]1C[C@@H]1CF

| product | reaction energy (kcal/mol) | barrier (kcal/mol) |
|---|---|---|
| C=CCC(=C)CCF | -6 ± 1 | 70 ± 1 |
| C=CC/C=C(/C)CF | -6 ± 1 | 75 ± 2 |

* * *

From COc1ccc([C@H]2C[C@H]2P(C)C)cc1

| product | reaction energy (kcal/mol) | barrier (kcal/mol) |
|---|---|---|
| C=C(Cc1ccc(OC)cc1)P(C)C | -6 ± 1 | 69 ± 2 |
| COC1=CCC2=C[C@@H]1CP(C)[C@@H]1C[C@H]21 | 41 ± 1 | 94 ± 1 |

* * *

From CP(C)[C@H]1C[C@@H]1C(F)(F)F

| product | reaction energy (kcal/mol) | barrier (kcal/mol) |
|---|---|---|
| CP(C)C/C=C/C(F)(F)F | -3 ± 1 | 69 ± 2 |
| C=C(CP(C)C)C(F)(F)F | -2 ± 1 | 72 ± 2 |
| CP(C)C1CC1=C(F)F.F | 43 ± 1 | 83 ± 1 |
| C=PC.FC(F)(F)C1CC1 | 32 ± 1 | 96 ± 1 |

* * *

From CC(=O)[C@H]1C[C@H]1B(O)O

| product | reaction energy (kcal/mol) | barrier (kcal/mol) |
|---|---|---|
| C[C@@]1(O)OB(O)[C@@H]2C[C@@H]21 | 6 ± 1 | 53 ± 1 |
| C=C(O)[C@H]1C[C@H]1B(O)O | 15 ± 1 | 69 ± 1 |
| O=C(CB(O)O)C1CC1 | 1 ± 1 | 94 ± 1 |